Isomers, calculated energies in kcal/mol (electronic energies, gas phase; best shapes found; ±0.6 kcal/mol)

isomer,energy
CC1=C[C@H](C)[C@@H](C)N1CO,0
C[C@H]1[C@H]2OCN([C@H]2C)[C@@H]1C,6
CC/C(C)=C\C(C)=N\CO,12

---

isomer,energy
CC(=O)C(Cl)C(=O)F,0
C[C@]1(F)OC(=O)[C@@H]1Cl,4
CC(O)(F)C(Cl)=C=O,22

---

isomer,energy
CCCC1OC=CC1=O,0
C[C@H]1CC(=C=O)[C@H](O)C1,8
C#CC(=O)C(O)CCC,34
OC1=C=CCCCC1O,38
C#C/C(O)=C(\O)CCC,40

---

isomer,energy
CN(/C=C/CO)CC=O,0
C=COC(/C=N/C)CO,5
C[N+](/C=C\[O-])=C/CCO,11
C=COC(/C=N\C)CO,12

---

isomer,energy
CBC#CC(CC)C/N=C/C,0
C=N[C@H](C)[C@H](BC)C#CCC,12
CBC1=C=C(CC)CNC1C,15

---

isomer,energy
O=C1OC([O-])=C[C@@]12O[C@@H]2CO,0
O=C1OC([O-])=C[C@]1(O)[C@H]1CO1,5
O=C([O-])/C=C(/O)C(=O)C1CO1,16